[R]C1CC1: calculated barriers against R (gas phase, no zero-point energy; closed-shell steps only; lowest routes found)

R = 2-oxopropyl: CC(=O)CC1CC1 → C=C(C)CC(C)=O

| R | barrier (kcal/mol) | reaction energy (kcal/mol) |
|---|---|---|
| 2-oxopropyl | 69.3 ± 2.0 | -9.1 ± 0.3 |
| fluoro | 69.5 ± 2.0 | -13.8 ± 0.3 |
| hydroxymethyl | 71.2 ± 2.0 | -7.9 ± 0.2 |
| 4-methoxyphenyl | 71.3 ± 2.0 | -9.5 ± 0.4 |
| 4-fluorophenyl | 71.4 ± 2.1 | -9.1 ± 0.7 |
| 4-methylphenyl | 71.4 ± 2.0 | -9.2 ± 0.4 |
| methoxy | 71.5 ± 2.0 | -15.8 ± 0.2 |
| phenyl | 71.5 ± 2.0 | -8.9 ± 0.4 |
| formyl | 72.9 ± 2.0 | -9.2 ± 0.2 |
| dimethylamino | 73.6 ± 2.1 | -11.4 ± 0.4 |
| cyano | 74.9 ± 2.0 | -8.1 ± 0.3 |
| acetyl | 76.5 ± 2.0 | -6.9 ± 0.2 |